Computed barriers and reaction energies (electronic energies, gas phase; products apart)

C#CC[C:1]#[C:2][CH:3](C)N=[O:4] → C#CC[c:1]1[cH:2][c:3](C)n[o:4]1 (rearrangement): broken C3-H5; formed C1-O4, C2-H5; barrier 153 ± 9 kJ/mol; energy change -277 ± 3 kJ/mol

C[CH:4](C#[C:3]C[C:2]#[CH:1])N=O → C[C:4](=C=[C:3]1C[C:2]1=[CH2:1])N=O (rearrangement): broken C4-H5; formed C1-H5, C2-C3; barrier 194 ± 3 kJ/mol; energy change +15 ± 3 kJ/mol

C#C[CH2:1]C#[C:2]C(C)[N:3]=[O:4] → C#C[CH:1]=C=[C:2]1C(C)[N:3]1[OH:4] (rearrangement): broken C1-H5; formed C2-N3, O4-H5; barrier 208 ± 3 kJ/mol; energy change +57 ± 3 kJ/mol

C#CCC#C[CH:1](C)N=[O:2] → C#CCC#C/[C:1](C)=N\[OH:2] ([1,3] hydrogen shift): broken C1-H3; formed O2-H3; barrier 268 ± 3 kJ/mol; energy change -83 ± 3 kJ/mol

* * *

C=C=C1SN=C[NH:2][O:1]1 → C=C=C(/[S+]=N\C=[NH:2])[O-:1] (ring opening): broken O1-N2; barrier 43 ± 2 kJ/mol; energy change +8 ± 9 kJ/mol

* * *

N[P:1]1C=N[C:2]1=O → N/[P:1]=C/N=[C:2]=O (ring opening): broken P1-C2; barrier 56 ± 2 kJ/mol; energy change -44 ± 2 kJ/mol

N[P:1]1[CH:2]=[N:3][C:4]1=O → N[P:1]=[C:4]=O.[CH:2]#[N:3] (retro-[2+2] cycloaddition): broken P1-C2, N3-C4; barrier 130 ± 2 kJ/mol; energy change +56 ± 2 kJ/mol

* * *

C=C(OC)C(=[C:1]=O)[C:2]1(C)[CH2:3][O:4]1 → C=C(OC)/C([CH:1]=O)=[C:2](\C)[CH:3]=[O:4] (rearrangement): broken C2-O4, C3-H5; formed C1-H5; barrier 157 ± 2 kJ/mol; energy change -75 ± 2 kJ/mol

C=C(OC)C(=C=O)[C:1]1([CH3:2])C[O:3]1 → C=C(OC)C(=C=O)[C:1](C[OH:3])=[CH2:2] (rearrangement): broken C1-O3, C2-H4; formed O3-H4; barrier 228 ± 2 kJ/mol; energy change -33 ± 2 kJ/mol

C=C(OC)[C:1](=C=[O:2])[C:3]1([CH3:4])CO1 → C1O[C:3]1=[CH2:4].C=C(OC)[C:1]#C[OH:2] (fragmentation): broken C1-C3, C4-H5; formed O2-H5; barrier 352 ± 2 kJ/mol; energy change +287 ± 2 kJ/mol